Loss of isocyanic acid, calculated barrier and reaction energy (electronic energies, gas phase; products apart; closed-shell steps only; machine-learned potential, ±2 kJ/mol)

(barrier, reaction energy; kJ/mol)
CC1CCN1OC#N>>CC1=NCC1.N=C=O  78  -185
CC1CCN1OC#N>>CC1CC=N1.N=C=O  80  -170
N#COC1(OC=O)CC1>>N=C=O.O=COC1=CC1  205  88
CCCC(O)C(=N)O>>CCCCO.N=C=O  371  32
CC[C@]1(C)C[C@@H]1N=C=O>>CCC1(C)C=C1.N=C=O  392  183